Isomers, calculated energies in kcal/mol (gas phase, no zero-point energy; best shapes found; ±0.7 kcal/mol)

[N-]=[N+]=N[C@@H]1C[C@@H](CN)CO1  0.0
[N-]=[N+]=NCC(CN)CC=O  4.0
N=N/N=C1/CC(CN)CO1  4.8
NC[C@@H]1C[C@H]2N=NN1CO2  15.7